Calculated reaction path (gas phase, no zero-point energy; machine-learned potential, ±5 kJ/mol)

N#CCN(C=O)CO → C=O.N#CC/N=C/O (loss of formaldehyde)

Reactant (Å):
C 1.18 -0.24 0.39
N -0.20 0.17 0.21
C -0.57 1.39 0.70
O 0.18 2.11 1.33
C -0.99 -0.47 -0.81
O 2.05 0.41 -0.50
C -1.33 -1.86 -0.45
N -1.57 -2.95 -0.17
H 1.25 -1.30 0.19
H 1.45 -0.04 1.43
H -1.61 1.66 0.48
H -1.91 0.09 -0.96
H -0.45 -0.48 -1.76
H 2.15 1.32 -0.19

Transition state (Å), 131 kJ/mol above it:
C 1.61 -0.31 0.04
N -0.18 0.21 -0.07
C -0.41 1.41 0.30
O 0.50 2.20 0.78
C -1.23 -0.59 -0.64
O 2.30 0.75 -0.01
C -1.38 -1.86 0.10
N -1.48 -2.85 0.67
H 1.60 -0.98 -0.83
H 1.48 -0.84 0.99
H -1.42 1.84 0.24
H -2.19 -0.06 -0.62
H -1.00 -0.83 -1.68
H 1.41 1.73 0.60

Product (Å), at 82 kJ/mol:
C 2.64 -0.53 -0.11
N -0.52 0.20 -0.24
C -0.58 1.39 0.21
O 0.48 2.14 0.44
C -1.80 -0.46 -0.43
O 2.76 0.66 0.02
C -1.85 -1.71 0.33
N -1.89 -2.69 0.94
H 3.53 -1.17 -0.20
H 1.65 -1.00 -0.15
H -1.51 1.91 0.45
H -2.66 0.16 -0.13
H -1.93 -0.71 -1.48
H 1.29 1.62 0.24

Changing bonds at start, saddle and product (Å; atoms numbered as listed): C1-N2 1.45, 1.86, 3.25; O6-H14 0.96, 1.46, 1.77; O4-H14 2.61, 1.04, 0.98


CC1=C=CN=C1 → C#[N+][CH-]C#CC (ring opening)

Reactant (Å):
C -1.77 -0.07 0.08
C -0.31 0.17 -0.02
C 0.61 0.69 0.85
C 1.94 0.70 0.25
N 1.99 -0.21 -0.68
C 0.64 -0.59 -0.78
H -2.11 0.02 1.11
H -2.03 -1.06 -0.29
H -2.31 0.66 -0.52
H 2.79 1.28 0.57
H 0.42 -1.60 -1.10

Transition state (Å), 117 kJ/mol above it:
C -1.87 -0.02 0.18
C -0.46 0.35 0.23
C 0.65 0.72 0.67
C 1.99 0.63 0.20
N 2.03 -0.25 -0.78
C 0.81 -0.61 -1.14
H -2.29 -0.05 1.19
H -1.98 -1.01 -0.27
H -2.44 0.69 -0.41
H 2.84 1.19 0.53
H 0.56 -1.65 -0.94

Product (Å), at -43 kJ/mol:
C -2.24 0.68 1.00
C -0.87 0.47 0.55
C 0.27 0.30 0.16
C 1.60 0.13 -0.27
N 1.91 -0.71 -1.20
C 2.15 -1.36 -2.20
H -2.27 0.79 2.08
H -2.86 -0.18 0.73
H -2.67 1.57 0.55
H 2.41 0.70 0.17
H 2.42 -2.41 -2.11

Bond lengths, start to saddle to product (Å; atoms in order): C2-C6 1.43, 2.10, 4.47